Calculated relative energies of isomers, kcal/mol (gas phase, no zero-point energy; best shapes found; machine-learned potential)

isomer,energy
CN(/C=C(\O)CF)C(=O)C#N,0.0
C/N=C\C(OC#N)=C(\O)CF,38.9 ± 0.8
CN([C]OC#N)/C=C(\O)CF,58.8 ± 0.8
CN1[C@@H]2[C@@](O)(CF)[C@@]21OC#N,82.9 ± 0.8
C/N=C\C(O)([C]OC#N)CF,96.3 ± 0.9

isomer,energy
O=C/C(O)=C\S,0.0
O/C=C(/O)C=S,5.2 ± 0.4
O=C(C=S)CO,5.4 ± 0.4
O=C1[C@H](O)[C@H]1S,33.3 ± 0.4